Isomers by computed energy, kJ/mol (gas phase, no zero-point energy; best shapes found; machine-learned potential, ±3 kJ/mol)

C=C1OC(=O)OC2=C1CN=N2 < C=C1OC(=O)OC2=NN=CC12 < C=C1OC(=O)OC12C=CN=N2 < C=C1OC(=O)OC2N=NC=C12 < C=C1[OH+]C(=O)Oc2n[n-]cc21
0, 6, 7, 41, 212

CC1=CCC(C)(OC(=O)Cl)S1 < C=C1C=C[C@@](C)(S)O[C@]1(O)Cl < C=C=CCC(C)(S)OC(=O)Cl
0, 97, 146